Calculated barriers (gas phase, electronic energies; relative to separate molecules; closed-shell steps only)

# C[C@@H](N)[C@@](C)(F)CCN

| product | barrier (kcal/mol) | kind |
|---|---|---|
| C/C(N)=C(\C)CCN.F | 60.0 ± 0.6 | loss of hydrogen fluoride |
| C=C[C@](C)(F)[C@@H](C)N.N | 66.6 ± 0.7 | loss of ammonia |
| CC(F)CCN.CC=N | 105.9 ± 0.6 |  |

# CSC(Br)CCOc1ccccc1

| product | barrier (kcal/mol) | kind |
|---|---|---|
| C=CC(Br)SC.O=C1C=CC=CC1 | 59.8 ± 0.9 |  |
| Br/C=C/COc1ccccc1.CS | 76.2 ± 2.2 | loss of methanethiol |
| CS[C@@]1(Br)CC[OH+]C2=C[CH-]C=C[C@@H]21 | 109.9 ± 0.9 |  |

# CC1=C(Cl)SC1.O=C(Br)PNO

| product | barrier (kcal/mol) | kind |
|---|---|---|
| C=C1CS[C@@]1(Cl)[C@](O)(Br)PNO | 42.8 ± 0.8 | addition |
| CC1=CS[C@@]1(Cl)[C@](O)(Br)PNO | 42.8 ± 0.8 | addition |

# C/C(O)=C(\ON)C(N)=O

| product | barrier (kcal/mol) | kind |
|---|---|---|
| C/C(O)=C(\ON)C(=N)O | 55.9 ± 0.6 | [1,3] hydrogen shift |

# C#CC(Br)CCCO

| product | barrier (kcal/mol) | kind |
|---|---|---|
| OCCCC=C=CBr | 49.4 ± 2.1 | [1,3] shift of a group |
| Br.C#C/C=C/CCO | 53.4 ± 0.6 | loss of hydrogen bromide |
| C=C=CBr.C=CCO | 60.0 ± 0.6 |  |
| OCCCC1C=C1Br | 62.0 ± 2.1 |  |
| C#CC(Br)CC=C.O | 70.5 ± 0.6 | loss of water |
| C=C1[C@@H](O)CC[C@@H]1Br | 70.7 ± 2.1 |  |
| OC[C@@H]1C[C-]2[Br+][C@@H]2C1 | 74.8 ± 0.6 |  |
| BrC1C=COCCC1 | 80.3 ± 0.6 |  |
| BrC1=CCCCOC1 | 81.7 ± 2.1 |  |
| C#CC(Br)CC.C=O | 93.9 ± 0.6 | loss of formaldehyde |

# CCCCBr

| product | barrier (kcal/mol) | kind |
|---|---|---|
| Br.C=CCC | 57.6 ± 0.4 | loss of hydrogen bromide |
| Br.C1CCC1 | 83.4 ± 0.3 | loss of hydrogen bromide |
| C=CC.CBr | 94.3 ± 2.0 | loss of bromomethane |
| CC/C=C\Br.[H][H] | 114.1 ± 0.4 | loss of hydrogen |